Calculated reaction energies (electronic energies, gas phase; reactants and products apart; closed-shell steps only; from a machine-learned potential, ±3 kJ/mol)

CC(C=[CH2:1])=[O:2].C[NH2:3] → C/C(=C/[CH2:1][NH:3]C)[OH:2] (addition): broken N3–H4; formed C1–N3, O2–H4; reaction energy -56 kJ/mol

C=C[C:1](C)=[O:2].C[NH2:3] → C=C[C:1](C)([OH:2])[NH:3]C (addition): broken N3–H4; formed C1–N3, O2–H4; reaction energy -31 kJ/mol

CC(C=[CH2:1])=[O:2].N[CH3:3] → C/C(=C/[CH2:1][CH2:3]N)[OH:2] (addition): broken C3–H4; formed C1–C3, O2–H4; reaction energy -59 kJ/mol

C=[CH:1][C:2](C)=O.C[NH2:3] → C=[CH2:1].C[C:2](=O)[NH:3]C (exchange): broken C1–C2, N3–H4; formed C1–H4, C2–N3; reaction energy -49 kJ/mol

C=C[C:1](C)=[O:2].[CH3:3][NH2:4] → C=C[C:1](C)([O:2][CH3:3])[NH2:4] (two become one): broken C3–N4; formed C1–N4, O2–C3; reaction energy -16 kJ/mol

C=CC/[CH:1]=[CH:2]/C(C)=O.C[NH2:3] → C=CC[CH2:1][CH:2](C(C)=O)[NH:3]C (addition): broken N3–H4; formed C1–H4, C2–N3; reaction energy -71 kJ/mol

C=CC/C=[CH:1]/[C:2](C)=O.C[NH2:3] → C=CCC=[CH2:1].C[C:2](=O)[NH:3]C (exchange): broken C1–C2, N3–H4; formed C1–H4, C2–N3; reaction energy -46 kJ/mol

C=CC/C=C/[C:1](=O)[CH3:2].C[NH2:3] → C=CC/C=C/[C:1](=O)[NH:3]C.[CH4:2] (exchange): broken C1–C2, N3–H4; formed C1–N3, C2–H4; reaction energy -68 kJ/mol

COCC(=O)[CH:2]=[CH2:1].C[NH2:3] → COCC(=O)[CH:2]([CH3:1])[NH:3]C (addition): broken N3–H4; formed C1–H4, C2–N3; reaction energy -81 kJ/mol

C=C[C:1](CN)=[O:2].C[NH2:3] → C=C[C:1](CN)([OH:2])[NH:3]C (addition): broken N3–H4; formed C1–N3, O2–H4; reaction energy -43 kJ/mol

NCC(C=[CH2:1])=[O:2].N[CH3:3] → NC/C(=C/[CH2:1][CH2:3]N)[OH:2] (addition): broken C3–H4; formed C1–C3, O2–H4; reaction energy -74 kJ/mol

CC/[CH:1]=C/C(C)=[O:2].N[CH3:3] → CC[CH:1](/C=C(/C)[OH:2])[CH2:3]N (addition): broken C3–H4; formed C1–C3, O2–H4; reaction energy -69 kJ/mol

C=[CH:1][C:2](=O)CS(C)=O.C[NH2:3] → C=[CH2:1].CS(=O)C[C:2](=O)[NH:3]C (exchange): broken C1–C2, N3–H4; formed C1–H4, C2–N3; reaction energy -66 kJ/mol

CC(=O)/[CH:2]=[CH:1]/CF.C[BH2:3] → CC(=O)[CH2:2][CH:1](CF)[BH:3]C (addition): broken B3–H4; formed C1–B3, C2–H4; reaction energy -144 kJ/mol

CC(=O)/[CH:2]=[CH:1]/CF.[CH3:3][BH2:4] → CC(=O)[C@H:2]([C@@H:1](CF)[BH2:4])[CH3:3] (two become one): broken C3–B4; formed C1–B4, C2–C3; reaction energy -77 kJ/mol

CC(=O)/C=C/[CH2:1][F:2].C[BH2:3] → CC(=O)/C=C/[CH3:1].C[BH:3][F:2] (exchange): broken C1–F2, B3–H4; formed C1–H4, F2–B3; reaction energy -249 kJ/mol

C[BH2:3].O=C(Cc1ccc(Cl)cc1)[CH:2]=[CH2:1] → C[BH:3][CH:2](C(=O)Cc1ccc(Cl)cc1)[CH3:1] (addition): broken B3–H4; formed C1–H4, C2–B3; reaction energy -156 kJ/mol

B[CH3:3].Clc1ccc(CC(C=[CH2:1])=[O:2])cc1 → B[CH2:3][CH2:1]/C=C(\Cc1ccc(Cl)cc1)[OH:2] (addition): broken C3–H4; formed C1–C3, O2–H4; reaction energy -45 kJ/mol